Computed activation energies (electronic energies, gas phase; relative to separate molecules; closed-shell steps only)

reactant: CC1=[C:2](C#[CH:1])[CH:3]1[OH:4]
product: CC(=[C:2]=C=[CH2:1])[CH:3]=[O:4]
bonds: broken C2-C3, O4-H5; formed C1-H5
barrier: 36.1 ± 0.3 kcal/mol

reactant: C#CC1=[C:1](C)[CH:2]1[OH:3]
product: C#C/C(=[CH:1]\C)[CH:2]=[O:3]
bonds: broken C1-C2, O3-H4; formed C1-H4
barrier: 38.3 ± 0.3 kcal/mol

reactant: OC1C(C#[CH:1])=C1[CH3:2]
product: OC1C(=C=[CH2:1])C1=[CH2:2]
bonds: broken C2-H3; formed C1-H3
barrier: 55.9 ± 0.3 kcal/mol

reactant: C#CC1=C([CH3:1])[CH:2]1[OH:3]
product: C#CC1=[CH:2]C1=[CH2:1].[OH2:3]
bonds: broken C1-H4, C2-O3; formed O3-H4
barrier: 65.6 ± 0.3 kcal/mol

reactant: C1=CC([CH2:3][CH2:2][Cl:1])NC1
product: C1=CC([CH:3]=[CH2:2])NC1.[ClH:1]
bonds: broken Cl1-C2, C3-H4; formed Cl1-H4
barrier: 63.0 ± 0.6 kcal/mol

reactant: Cl[CH2:1][CH2:2][CH:3]1C=[CH:4]CN1
product: C1=[CH:3]NC[CH2:4]1.Cl[CH:1]=[CH2:2]
bonds: broken C1-H5, C2-C3; formed C4-H5
barrier: 64.1 ± 0.6 kcal/mol

reactant: ClCC[CH:1]1[CH:2]=CC[NH:3]1
product: ClCC/[CH:1]=[N:3]/CC=[CH2:2]
bonds: broken C1-C2, N3-H4; formed C2-H4
barrier: 90.3 ± 0.6 kcal/mol

reactant: ClCC[CH:1]1[CH:2]=CC[NH:3]1
product: ClCC/[CH:1]=[N:3]\CC=[CH2:2]
bonds: broken C1-C2, N3-H4; formed C2-H4
barrier: 95.7 ± 0.6 kcal/mol

reactant: C/C=C(\NC)[CH:1]([NH2:2])[OH:3]
product: C/C=C(\NC)[CH:1]=[O:3].[NH3:2]
bonds: broken C1-N2, O3-H4; formed N2-H4
barrier: 41.3 ± 0.6 kcal/mol

reactant: CN/C(C(N)[OH:2])=[CH:1]\C
product: C/[NH+]=C(\C(N)[O-:2])[CH2:1]C
bonds: broken O2-H3; formed C1-H3
barrier: 42.9 ± 0.6 kcal/mol

reactant: C/C=C(\NC)[CH:1]([NH2:2])[OH:3]
product: C/C=C(\NC)[CH:1]=[NH:2].[OH2:3]
bonds: broken C1-O3, N2-H4; formed O3-H4
barrier: 48.0 ± 0.6 kcal/mol

reactant: CN/[C:2](C(O)[NH2:3])=[CH:1]\C
product: CN[C@:2]1([CH2:1]C)[C@@H](O)[NH:3]1
bonds: broken N3-H4; formed C1-H4, C2-N3
barrier: 58.9 ± 0.6 kcal/mol

reactant: CSC(O)(OP(=O)(O)[O-:2])[CH2:1][N+:3](=O)[O-]
product: CSC1(O)OP(=O)(O)[O:2][CH2:1]1.O=[N:3][O-]
bonds: broken C1-N3; formed C1-O2
barrier: 44.0 ± 0.9 kcal/mol

reactant: C[S:3]C(O)(C[N+:1]([O-])=[O:2])OP(=O)([O-])O
product: C[S:3](C(O)(C[N:1]=O)OP(=O)([O-])O)=[O:2]
bonds: broken N1-O2; formed O2-S3
barrier: 55.1 ± 1.0 kcal/mol

reactant: CSC(O)(OP(=O)([O-])O)[CH2:1][N+]([O-])=[O:2]
product: CSC(O)(OP(=O)([O-])O)/[CH:1]=[N+](/[O-])[OH:2]
bonds: broken C1-H3; formed O2-H3
barrier: 70.5 ± 0.9 kcal/mol

reactant: C[P:1]12=N[CH:2]1[CH:3]2C=N
product: C/[P:1]=N/[CH:2]=[CH:3]/C=N
bonds: broken P1-C2, P1-C3
barrier: 20.1 ± 0.5 kcal/mol

reactant: C[P:1]12=N[CH:2]1[CH:3]2C=N
product: C/[P:1]=N/[CH:2]=[CH:3]\C=N
bonds: broken P1-C2, P1-C3
barrier: 21.0 ± 0.5 kcal/mol

reactant: C[P:1]12=N[CH:2]1[CH:3]2C=N
product: C/[P:1]=N\[CH:2]=[CH:3]/C=N
bonds: broken P1-C2, P1-C3
barrier: 30.7 ± 0.5 kcal/mol

reactant: CP12=[N:1]C1[CH:2]2[CH:3]=[NH:4]
product: CP12=[CH:2]C1[NH:1]2.[CH:3]#[N:4]
bonds: broken C2-C3, N4-H5; formed N1-H5
barrier: 47.3 ± 0.5 kcal/mol

reactant: C([CH:4]1[P:2]2([CH3:1])=N[CH:3]21)=[NH:5]
product: C(=[CH:4]\[CH:3]=N/[P:2]=[CH2:1])/[NH2:5]
bonds: broken C1-H6, P2-C3, P2-C4; formed N5-H6
barrier: 48.0 ± 0.5 kcal/mol

reactant: C[P:1]12=[N:2][CH:3]1[CH:4]2C=N
product: C/[P:1]=[CH:4]/C=N.[N:2]#[CH:3]
bonds: broken P1-N2, P1-C3, C3-C4
barrier: 54.3 ± 0.7 kcal/mol

reactant: CC[C@]1(S)C[S:1][C@@H:2]1[OH:3]
product: CCC(S)(C[SH:1])[CH:2]=[O:3]
bonds: broken S1-C2, O3-H4; formed S1-H4
barrier: 43.4 ± 0.6 kcal/mol

reactant: CC[C@@:1]1([SH:2])[C@@H](O)S[CH2:3]1
product: CC[C:1](C(O)S[CH3:3])=[S:2]
bonds: broken C1-C3, S2-H4; formed C3-H4
barrier: 71.1 ± 0.6 kcal/mol

reactant: CC[C@:1]1(S)[CH2:2][S:3][C@@H:4]1O
product: CC[C:1](S)=[CH2:2].O[CH:4]=[S:3]
bonds: broken C1-C4, C2-S3
barrier: 77.1 ± 0.6 kcal/mol

reactant: BC1=C2CN[CH:1]1[NH:2][CH2:3][S:4]2
product: BC1=[CH:1]NCC1=[S:4].[NH:2]=[CH2:3]
bonds: broken C1-N2, C3-S4
barrier: 2.3 ± 0.6 kcal/mol

reactant: B[C:1]1=C2CN[CH:2]1NCS2
product: [BH2-]=[C:1]=C1CN[CH:2]=[NH+]CS1
bonds: broken C1-C2
barrier: 16.4 ± 0.6 kcal/mol

reactant: O[CH:1]1C=C[S:2][C:3](C(S)S)=[N:4]1
product: O/[CH:1]=C/C=[S:2].SC(S)[C:3]#[N:4]
bonds: broken C1-N4, S2-C3
barrier: 37.0 ± 0.7 kcal/mol

reactant: SC(S)C1=[N:3][CH:2]([OH:1])C=CS1
product: SC(S)C(S/C=C\[CH:2]=[O:1])=[NH:3]
bonds: broken O1-H4, C2-N3; formed N3-H4
barrier: 46.8 ± 0.7 kcal/mol

reactant: OC1C=CSC([CH:1]([SH:2])[SH:3])=N1
product: OC1C=CSC([CH:1]=[S:2])=N1.[SH2:3]
bonds: broken C1-S3, S2-H4; formed S3-H4
barrier: 51.9 ± 0.7 kcal/mol

reactant: OC1C=CSC([CH:1](S)S)=[N:2]1
product: OC1C=CSC(=[C:1](S)S)[NH:2]1
bonds: broken C1-H3; formed N2-H3
barrier: 60.5 ± 0.7 kcal/mol

reactant: NC/C([O:2][CH3:1])=[CH:3]/N=C=O
product: NCC(=[O:2])[CH:3](N=C=O)[CH3:1]
bonds: broken C1-O2; formed C1-C3
barrier: 58.9 ± 2.1 kcal/mol

reactant: NC/C(=C/N=[C:2]=[O:3])O[CH3:1]
product: NCC1=CN=[CH:2][O:3][CH2:1]O1
bonds: broken C1-H4; formed C1-O3, C2-H4
barrier: 68.5 ± 0.7 kcal/mol

reactant: CO/C(=C\N=[C:1]=O)[CH2:2][NH2:3]
product: COC(/C=N\[C:1](=O)[NH2:3])=[CH2:2]
bonds: broken C2-N3; formed C1-N3
barrier: 68.9 ± 0.6 kcal/mol

reactant: CO/[C:1](C[NH2:3])=[CH:2]\N=C=O
product: CO[C:1]1([CH2:2]N=C=O)C[NH:3]1
bonds: broken N3-H4; formed C1-N3, C2-H4
barrier: 72.3 ± 0.7 kcal/mol

reactant: CO/C(=[CH:1]\N=[C:2]=[O:3])[CH2:4]N
product: CO/C([CH:1]1N=[C:2]1[OH:3])=[CH:4]/N
bonds: broken C4-H5; formed C1-C2, O3-H5
barrier: 82.4 ± 0.6 kcal/mol

reactant: CSC(=N)O[NH2:3].N[CH:1](C=O)C=[S:2]
product: CSC(=N)O[NH2:3].N/[C:1](C=O)=C\[SH:2]
bonds: broken C1-H4, N3-H5; formed S2-H5, H4-N3
barrier: 24.2 ± 0.9 kcal/mol

reactant: CSC(ON)=[NH:2].N[CH:1](C=O)C=S
product: CSC(ON)=[NH2+:2].N/[C:1](C=O)=C/[S-]
bonds: broken C1-H3; formed H3-N2
barrier: 25.4 ± 0.8 kcal/mol

reactant: CSC(=[NH:3])[O:4][NH2:5].NC(C=O)[CH:1]=[S:2]
product: CSC([NH:3][C@H:1]([C@@H](N)C=O)[S:2][NH2:5])=[O:4]
bonds: broken O4-N5; formed C1-N3, S2-N5
barrier: 30.2 ± 0.8 kcal/mol

reactant: CC(=C=O)CC[C:1]([SiH3])([OH:2])[Br:3]
product: CC(=C=O)CC[C:1]([SiH3])=[O:2].[BrH:3]
bonds: broken C1-Br3, O2-H4; formed Br3-H4
barrier: 24.2 ± 0.7 kcal/mol

reactant: CC(=C=O)CC[C:1](O)([SiH3:2])[Br:3]
product: CC(=C=O)CC[CH:1](O)[SiH2:2][Br:3]
bonds: broken C1-Br3, Si2-H4; formed C1-H4, Si2-Br3
barrier: 27.7 ± 0.7 kcal/mol

reactant: C[C:1](CCC([SiH3])(Br)[OH:3])=[C:2]=O
product: C[C@H:1]1CC[C@]([SiH3])(Br)[O:3][C:2]1=O
bonds: broken O3-H4; formed C1-H4, C2-O3
barrier: 30.4 ± 0.7 kcal/mol

reactant: C[C:1](C[CH2:3]C(O)([SiH3])Br)=[C:2]=O
product: C[C@:1]1([CH:2]=O)C[C@H:3]1[C@](O)([SiH3])Br
bonds: broken C3-H4; formed C1-C3, C2-H4
barrier: 60.9 ± 2.1 kcal/mol

reactant: COC(=[O:1])[S:2][C:3](=O)CO
product: COC([O:1][C:3](=O)CO)=[S:2]
bonds: broken S2-C3; formed O1-C3
barrier: 25.7 ± 0.6 kcal/mol

reactant: COC(=[O:1])[S:2][C:3](=O)[CH2:4]O
product: COC([OH:1])=[S:2].O=[C:3]=[CH:4]O
bonds: broken S2-C3, C4-H5; formed O1-H5
barrier: 46.3 ± 0.6 kcal/mol

reactant: O=[C:3]([O:2][CH3:1])[S:4]C(CO)=[O:5]
product: O=[C:3]=[O:2].OCC(=[S:4])[O:5][CH3:1]
bonds: broken C1-O2, C3-S4; formed C1-O5
barrier: 72.0 ± 0.6 kcal/mol

reactant: COC(=O)[S:1][C:2](=O)[CH2:3][OH:4]
product: COC(=O)[S:1][CH2:3][C:2](=O)[OH:4]
bonds: broken S1-C2, C3-O4; formed S1-C3, C2-O4
barrier: 75.4 ± 0.7 kcal/mol